Ring closure (ring of 4): 6 computed examples (gas phase, electronic energies; closed-shell steps only; machine-learned potential, ±0.02 eV)

barrier, reaction energy in eV
C=NC(C)C(=C)C=N → C=[N+]1C/C(=C/[NH-])C1C: 2.52, 2.41
C=NC(=S)C(C)(F)[SiH3] → CC(F)([SiH3])C1=NCS1: 0.96, -0.05
C=C1CCC(=N)C1=C → N=C1CCC2=C1CC2: 2.21, 0.73
C=C(CO)/C(C)=C(\C)F → CC1=C(CO)CC1(C)F: 1.67, 0.12
C=CC(=N)C(Cl)CC → CCC(Cl)C1=CCN1: 2.39, 0.76
FC(=S)/N=C/Cl → FC1=NC(Cl)S1: 0.90, 0.21